Isomers by computed energy, kcal/mol (electronic energies, gas phase; best shapes found; machine-learned potential)

| isomer | energy |
|---|---|
| CC1ONC(C)(C)O1 | 0.0 |
| CC1(C)NOCCO1 | 9.2 ± 0.6 |
| C=CONC(C)(C)O | 14.8 ± 0.6 |

---

| isomer | energy |
|---|---|
| C[C@H](N)C(=O)[C@H]1CC=NCS1 | 0.0 |
| C[C@H](N)[C@@]1(O)[C@H]2C[C@@H]1N=CS2 | 9.6 ± 0.8 |
| C[C@H](N)[C@]1(O)[C@H]2C=CN1CS2 | 13.1 ± 0.8 |
| C=N/C=C\[C@@H](S)C(=O)[C@H](C)N | 17.1 ± 0.8 |
| C=NCCC(=S)C(=O)C(C)N | 19.7 ± 0.8 |

---

| isomer | energy |
|---|---|
| CCC1=C(N)CCC1(Cl)CF | 0.0 |
| CC[C@H](C#N)[C@](Cl)(CC)CF | 3.9 ± 0.8 |
| CC/C(Cl)=C(/CC)C(=N)CF | 19.4 ± 0.8 |
| CCC(=C=N)CC(F)(Cl)CC | 23.9 ± 0.8 |
| CCC(=C=N)C(Cl)(CC)CF | 28.6 ± 0.8 |

---

| isomer | energy |
|---|---|
| C/C=C1/S[C@@H]1[C@@](N)(S)[SiH2]N=O | 0.0 |
| CC#C[C@H](S)[C@@](N)(S)[SiH2]N=O | 7.2 ± 2.1 |
| CC#C[C@H](S)[C@@]([NH3+])([S-])[SiH2]N=O | 18.7 ± 2.1 |
| CC1SC(N)([SiH2]N=O)C2[SH+][C-]12 | 35.3 ± 2.1 |

---

| isomer | energy |
|---|---|
| C[C@]1(O)CC[C@@](F)(Cl)C1 | 0.0 |
| CC(=O)CCC(Cl)CF | 6.3 ± 0.6 |
| CCC(Cl)(CF)C(C)=O | 9.1 ± 0.6 |
| C[C@]1(O)CC[C@]1(Cl)CF | 21.1 ± 0.6 |

---

| isomer | energy |
|---|---|
| C=C=C1C(=O)NCC1C=C | 0.0 |
| C#C[C@]12C(O)=NC[C@H]1[C@H]2C | 16.3 ± 0.7 |
| C#CC1=C(O)NCC1C=C | 19.4 ± 0.7 |
| C=C1C=C=C2[C@H]1CN[C@H]2O | 60.8 ± 2.1 |
| O[C@]12C[C@@H]3C=C=C1[C@@H]3CN2 | 72.8 ± 0.7 |
| C#CC1=C([OH2+])[N-]CC1C=C | 90.2 ± 0.7 |

---

| isomer | energy |
|---|---|
| CNB1C(=O)O[SiH2]C1C | 0.0 |
| CC1[NH+](C)[B-]12[SiH2]OC2=O | 51.1 ± 0.6 |
| CC1B([SiH2]OC=O)N1C | 53.9 ± 0.6 |
| CC1N(C)[B-]1(C#[O+])[SiH2]O | 55.9 ± 0.6 |

---

| isomer | energy |
|---|---|
| CC(CN)C/C(O)=[NH+]/[S-] | 0.0 |
| CC(CN)CC(=N)SO | 9.4 ± 0.6 |
| CC(CN)CC(=O)[NH2+][S-] | 12.9 ± 0.6 |
| C[C@H](CN)C[C@@]1(O)NS1 | 19.7 ± 0.6 |

---

| isomer | energy |
|---|---|
| C[C@H](F)C(=O)[C@H](C)CCl | 0.0 |
| CC(F)C(=O)C(C)(C)Cl | 0.1 ± 0.6 |
| C/C(F)=C(\O)C(C)(C)Cl | 9.4 ± 0.6 |
| CC(C)(Cl)[C@]1(O)C[C@@H]1F | 21.2 ± 0.6 |

---

| isomer | energy |
|---|---|
| C/C=C1\C(C=O)=CN=C1C | 0.0 |
| CC#CC(C)C(=C=N)C=O | 40.9 ± 0.7 |
| CC=C=C(C)NC#CC=O | 62.6 ± 0.7 |
| CC=C=C(C)N=C=C=CO | 67.4 ± 0.7 |
| CCC1=C(C)N1C#CC=O | 96.5 ± 0.7 |